Lowest calculated barriers found (electronic energies, gas phase; products apart; machine-learned potential, ±0.02 eV)

product, barrier, reaction energy (eV)

Reactions of C[C@](N)(F)[C@H]1C=N1
CC(=N)C1C=N1.F	1.72	+0.63
[C-]#[N+]CC(C)(N)F	2.04	-0.88
C=C(N)C1C=N1.F	2.05	+0.74
C[C@@]1(F)N[C@H]2N[C@H]21	2.67	+0.39
C1=NC1.CC(=N)F	2.68	+0.87
CC1(F)[NH2+]/C1=C\[NH-]	2.77	+1.31
C1=CN1.CC(=N)F	2.93	+2.32